Isomers by computed energy, eV (gas phase, no zero-point energy; best shapes found; machine-learned potential)

isomer,energy
C=C(N)C1=CCSC1=O,0.00
C=C1CC(N)=C1C(=O)S,0.94 ± 0.03
C=C=C1C(=O)SCC1N,1.02 ± 0.03
C#C/C(C(=O)S)=C(/C)N,1.19 ± 0.03
C=C=C1C(=O)SC1(C)N,1.33 ± 0.03
C=C=C(C(=C)N)C(=O)S,1.65 ± 0.03
C=C=C(C(=C)N)C(O)=S,1.84 ± 0.03

---

isomer,energy
CCC1(CC)CC(=O)CC1O,0.00
CC[C@@]1([C@@H](C)O)C=C(O)CC1,0.37 ± 0.02
CCC1(CC)C=C(O)OC1C,0.47 ± 0.02
CCC(C=C=O)(CC)C(C)O,0.88 ± 0.02
CCC(C#CO)(CC)C(C)O,2.11 ± 0.02

---

isomer,energy
CCC(C)(F)CSC=O,0.00
CCC1(F)COCSC1,0.39 ± 0.03
CC[C@@]1(F)CO[C@H](S)C1,0.40 ± 0.03

---

isomer,energy
C#C/C=C(/Cl)C(=O)NO,0.00
ONC1=C(Cl)C=C=CO1,1.34 ± 0.03
ONC1OC#CC=C1Cl,2.91 ± 0.03

---

isomer,energy
CC/C(=N/S)C(C)(F)SC,0.00
C/C=C(\NS)C(C)(F)SC,0.34 ± 0.03
CC/C(=[NH+]/[S-])C(C)(F)SC,0.34 ± 0.03
CC[C@@H](N=S)[C@](C)(F)SC,0.83 ± 0.09

---

isomer,energy
CC(C)C(Cl)C[O-],0.00
CC(C)[C-](Cl)CO,0.85 ± 0.02
CC(C)C(Cl)[CH-]O,1.61 ± 0.02